Isomers by computed energy, kcal/mol (gas phase, no zero-point energy; best shapes found; ±0.6 kcal/mol)

C[BH-]1C=CC(CF)=[O+]1 < C[B-]1=CC(CF)[O+]=C1 < CBC1C=C(CF)O1
0, 27, 46

---

N#C/N=C\CCC=O < N=C1N=COC12CC2 < N#C/N=C\OC1CC1
0, 5, 18